Easiest reactions found, calculated (gas phase, electronic energies; products apart; closed-shell steps only; machine-learned potential)

Reactant: CC(=O)CCOC(=O)OCC(N)=O
Product: CC(=O)CCOC(=O)OCC(=N)O
Barrier: 48.5 ± 0.9 kcal/mol
Reaction energy: +11.9 ± 0.9 kcal/mol

Reactant: CC(=O)CCOC(=O)OCC(N)=O
Product: CC1=CCOC(O)(OCC(N)=O)O1
Barrier: 49.4 ± 0.9 kcal/mol
Reaction energy: +18.3 ± 0.9 kcal/mol

Reactant: CC(=O)CCOC(=O)OCC(N)=O
Product: CC(=O)CCOC1(O)NC(=O)CO1
Barrier: 56.1 ± 0.9 kcal/mol
Reaction energy: +12.3 ± 0.9 kcal/mol

Reactant: CC(=O)CCOC(=O)OCC(N)=O
Product: CC(=O)CCOC1(O)OCC(=N)O1
Barrier: 61.0 ± 0.9 kcal/mol
Reaction energy: +25.5 ± 0.9 kcal/mol

Reactant: CC(=O)CCOC(=O)OCC(N)=O
Product: CC(=O)CCOC(=O)NC(=O)CO
Barrier: 65.4 ± 0.9 kcal/mol
Reaction energy: +6.6 ± 0.9 kcal/mol

Reactant: CC(=O)CCOC(=O)OCC(N)=O
Product: CC(=O)CCO.O=C1COC(=O)N1
Barrier: 67.0 ± 0.9 kcal/mol
Reaction energy: +7.9 ± 0.9 kcal/mol

Reactant: CC(=O)CCOC(=O)OCC(N)=O
Product: NC(=O)COC(=O)CC(=O)CCO
Barrier: 90.7 ± 0.9 kcal/mol
Reaction energy: +3.3 ± 0.9 kcal/mol


Reactant: CC(=O)OCOC(=O)OCCC#N
Product: C=CC#N.CC(=O)OCOC(=O)O
Barrier: 49.2 ± 0.9 kcal/mol
Reaction energy: +13.8 ± 0.9 kcal/mol

Reactant: CC(=O)OCOC(=O)OCCC#N
Product: C=C=O.N#CCCOC(=O)OCO
Barrier: 74.2 ± 0.9 kcal/mol
Reaction energy: +33.8 ± 0.9 kcal/mol

Reactant: CC(=O)OCOC(=O)OCCC#N
Product: C=C(O)OCOC(=O)OCCC#N
Barrier: 75.3 ± 0.9 kcal/mol
Reaction energy: +27.9 ± 0.9 kcal/mol

Reactant: CC(=O)OCOC(=O)OCCC#N
Product: CC(=O)OCOC(=O)OCC=C=N
Barrier: 91.5 ± 0.9 kcal/mol
Reaction energy: +24.9 ± 0.9 kcal/mol

Reactant: CC(=O)OCOC(=O)OCCC#N
Product: C=O.CC(=O)OCOC(=O)CC#N
Barrier: 107.8 ± 0.9 kcal/mol
Reaction energy: +26.3 ± 0.9 kcal/mol

Reactant: CC(=O)OCOC(=O)OCCC#N
Product: COCOC(=O)OCCC#N.[C-]#[O+]
Barrier: 109.8 ± 0.9 kcal/mol
Reaction energy: +26.1 ± 0.9 kcal/mol


Reactant: CC(=O)OCOC(=O)OCc1ccco1
Product: C=C=O.O=C(OCO)OCc1ccco1
Barrier: 75.9 ± 0.6 kcal/mol
Reaction energy: +33.7 ± 0.6 kcal/mol

Reactant: CC(=O)OCOC(=O)OCc1ccco1
Product: C=C=CC(=O)COC(=O)OCOC(C)=O
Barrier: 93.5 ± 0.6 kcal/mol
Reaction energy: +26.6 ± 0.6 kcal/mol


Reactant: COc1ccc(COC(=O)OCN)cc1
Product: C=C1C=CC(OC)=CC1OC(=O)OCN
Barrier: 54.2 ± 1.1 kcal/mol
Reaction energy: +27.4 ± 1.1 kcal/mol


Reactant: N#CCCOC(=O)OCCCO
Product: C=CCO.N#CCCOC(=O)O
Barrier: 51.7 ± 0.8 kcal/mol
Reaction energy: +17.3 ± 0.8 kcal/mol

Reactant: N#CCCOC(=O)OCCCO
Product: C=CCOC(=O)OCCC#N.O
Barrier: 70.0 ± 0.8 kcal/mol
Reaction energy: +14.0 ± 0.8 kcal/mol

Reactant: N#CCCOC(=O)OCCCO
Product: N#CCCO[C@@]1(O)OCC[C@H]1O
Barrier: 88.6 ± 0.8 kcal/mol
Reaction energy: +9.9 ± 0.8 kcal/mol

Reactant: N#CCCOC(=O)OCCCO
Product: C#N.C=COC(=O)OCCCO
Barrier: 110.6 ± 0.9 kcal/mol
Reaction energy: +27.8 ± 0.8 kcal/mol


Reactant: COC(=O)OCc1ccc(Cl)cc1
Product: C=C1C=CC(Cl)=CC1OC(=O)OC
Barrier: 56.0 ± 0.9 kcal/mol
Reaction energy: +29.9 ± 0.9 kcal/mol

Reactant: COC(=O)OCc1ccc(Cl)cc1
Product: CO[C@@]12OCC3=C[C@@H](O1)C(Cl)=C[C@H]32
Barrier: 89.2 ± 0.9 kcal/mol
Reaction energy: +77.0 ± 0.9 kcal/mol

Reactant: COC(=O)OCc1ccc(Cl)cc1
Product: C=O.O=COCc1ccc(Cl)cc1
Barrier: 96.1 ± 0.9 kcal/mol
Reaction energy: +28.0 ± 0.9 kcal/mol

Reactant: COC(=O)OCc1ccc(Cl)cc1
Product: COC(=O)OC=C1C=CC(Cl)C=C1
Barrier: 99.5 ± 0.9 kcal/mol
Reaction energy: +25.4 ± 0.9 kcal/mol


Reactant: C#CCOC(=O)OCC(C)(C)C
Product: C=C=COC(=O)OCC(C)(C)C
Barrier: 44.2 ± 0.5 kcal/mol
Reaction energy: -0.1 ± 0.5 kcal/mol

Reactant: C#CCOC(=O)OCC(C)(C)C
Product: CC(C)(C)COC12OC=C1CO2
Barrier: 91.7 ± 0.5 kcal/mol
Reaction energy: +60.5 ± 0.5 kcal/mol

Reactant: C#CCOC(=O)OCC(C)(C)C
Product: CC(C)(C)COC1=CC(=O)OC1
Barrier: 96.1 ± 0.5 kcal/mol
Reaction energy: -30.5 ± 0.5 kcal/mol

Reactant: C#CCOC(=O)OCC(C)(C)C
Product: CC(C)(C)COC1OC=C=CO1
Barrier: 98.2 ± 0.5 kcal/mol
Reaction energy: +47.7 ± 0.5 kcal/mol

Reactant: C#CCOC(=O)OCC(C)(C)C
Product: C#CC=O.CC(C)(C)CO[C]O
Barrier: 100.3 ± 0.5 kcal/mol
Reaction energy: +65.6 ± 0.5 kcal/mol

Reactant: C#CCOC(=O)OCC(C)(C)C
Product: C#CCOC(=O)C(C)(C)C.C=O
Barrier: 116.6 ± 0.5 kcal/mol
Reaction energy: +24.5 ± 0.5 kcal/mol


Reactant: O=C(O)COC(=O)OCCl
Product: O=C1COC(O)(OCCl)O1
Barrier: 46.0 ± 0.7 kcal/mol
Reaction energy: +13.6 ± 0.7 kcal/mol

Reactant: O=C(O)COC(=O)OCCl
Product: O=C1COC(=O)O1.OCCl
Barrier: 60.2 ± 0.7 kcal/mol
Reaction energy: +14.1 ± 0.7 kcal/mol

Reactant: O=C(O)COC(=O)OCCl
Product: OC1=COC(O)(OCCl)O1
Barrier: 62.4 ± 0.7 kcal/mol
Reaction energy: +40.6 ± 0.7 kcal/mol

Reactant: O=C(O)COC(=O)OCCl
Product: O=C(OC=C(O)O)OCCl
Barrier: 75.9 ± 0.7 kcal/mol
Reaction energy: +26.7 ± 0.7 kcal/mol

Reactant: O=C(O)COC(=O)OCCl
Product: O=C(O)[C@@H]1O[C@]1(O)OCCl
Barrier: 76.9 ± 0.7 kcal/mol
Reaction energy: +34.2 ± 0.7 kcal/mol

Reactant: O=C(O)COC(=O)OCCl
Product: COC(=O)OCCl.O=C=O
Barrier: 81.8 ± 0.7 kcal/mol
Reaction energy: -6.7 ± 0.7 kcal/mol

Reactant: O=C(O)COC(=O)OCCl
Product: O=C(CO)OC(=O)OCCl
Barrier: 87.3 ± 0.7 kcal/mol
Reaction energy: +12.8 ± 0.7 kcal/mol